Loss of isocyanic acid, calculated barrier (gas phase, no zero-point energy; closed-shell steps only; machine-learned potential)

(barrier; kJ/mol)
C=C=C(O)OC=N | CC#CO.N=C=O | 244 ± 2
NCS/C(Cl)=C(\CP)C(N)=O | N=C=O.NCS/C(Cl)=C\CP | 307 ± 3
C=CC([Se]C)C(N)=O | C/C=C/[Se]C.N=C=O | 255 ± 2
C=CC(F)(CC)OC#N | C=C/C(F)=C/C.N=C=O | 139 ± 3
NC(=O)C1=C=CC=C1 | C1=C=CCC=1.N=C=O | 323 ± 9
C=CC(CC)(CCN)C(N)=O | C=CC(CC)CCN.N=C=O | 378 ± 3